Calculated reactions (electronic energies, gas phase; closed-shell steps only)

{
 "reactant": "CCO[C@@H](C)N(N)[C@@H](C)N",
 "reactions_kj_mol": [
  {
   "product": "CC=N.CCOC(C)NN",
   "barrier": 260,
   "error": 3
  },
  {
   "product": "CCOC(C)/N=C(\\C)N.N",
   "barrier": 296,
   "error": 9,
   "type": "loss of ammonia"
  },
  {
   "product": "C=COCC.CC(N)NN",
   "barrier": 310,
   "error": 3
  }
 ]
}
{
 "reactant": "CN(C)C=C=CBr",
 "reactions_kj_mol": [
  {
   "product": "C=[N+](C)[CH-]/C=C\\Br",
   "barrier": 143,
   "error": 2,
   "type": "[1,4] hydrogen shift"
  }
 ]
}
{
 "reactant": "C=C(C)C=C=CS(C)(=O)=O",
 "reactions_kj_mol": [
  {
   "product": "CC1=C/C(=C\\S(C)(=O)=O)C1",
   "barrier": 141,
   "error": 3,
   "type": "ring closure (ring of 4)"
  },
  {
   "product": "C=C(C)C#CC=S(C)(=O)O",
   "barrier": 236,
   "error": 3,
   "type": "[1,5] hydrogen shift"
  },
  {
   "product": "CC12C=C1C=S(C)(=O)OC2",
   "barrier": 270,
   "error": 3
  }
 ]
}